Computed activation energies (gas phase, electronic energies; ±2 kJ/mol)

Reactant: O=C1CB2C=C21
Product: C=BC=C=C=O
Barrier: 68 kJ/mol


Reactant: C[C@@H]1C=C[C@@]1(C)OCN
Product: C/C=C/C=C(\C)OCN
Barrier: 132 kJ/mol